Computed activation energies (electronic energies, gas phase; relative to separate molecules; closed-shell steps only)

C[C@H]1NC[O:1][C@:2]1(C#CCl)[SH:3] → CC(NC[OH:1])[C:2](C#CCl)=[S:3] (rearrangement): broken O1-C2, S3-H4; formed O1-H4; Ea = 36.5 ± 0.7 kcal/mol

C[C@H]1N[CH2:1][O:2][C@@:3]1(S)C#[C:4]Cl → CC(N[CH:1]=[O:2])[C:3](S)=C=[CH:4]Cl (rearrangement): broken C1-H5, O2-C3; formed C4-H5; Ea = 44.9 ± 0.7 kcal/mol

S[C@@:3]1(C#[C:4]Cl)OCN[C@@H:2]1[CH3:1] → S[C:3](=C=[CH:4]Cl)OCN[CH:2]=[CH2:1] (rearrangement): broken C1-H5, C2-C3; formed C4-H5; Ea = 46.9 ± 0.8 kcal/mol

C[C@@H]1[C@](S)(C#CCl)[O:3][CH2:2][NH:1]1 → C[C@H]([C@](S)(C#CCl)[OH:3])[N:1]=[CH2:2] (rearrangement): broken N1-H4, C2-O3; formed O3-H4; Ea = 51.1 ± 0.7 kcal/mol

C[C@H:1]1[NH:2]CO[C@@:3]1(S)C#[C:4]Cl → C/[CH:1]=[N:2]/CO[C:3](S)=C=[CH:4]Cl (rearrangement): broken C1-C3, N2-H5; formed C4-H5; Ea = 55.3 ± 0.7 kcal/mol

C[C@H:1]1NCO[C@:2]1(C#CCl)[SH:3] → C[C:1]1=[C:2](C#CCl)OCN1.[SH2:3] (loss of hydrogen sulfide): broken C1-H4, C2-S3; formed S3-H4; Ea = 55.3 ± 2.1 kcal/mol

C=[C:1]=C1C[C@H](F)[C@:2]1(C)[F:3] → C=[C:1](C1=[C:2](C)C(F)C1)[F:3] ([1,3] shift of a group): broken C2-F3; formed C1-F3; Ea = 65.1 ± 0.6 kcal/mol

C=C=[C:1]1[CH2:2][C@H:3](F)[C@:4]1(C)F → C=C=[C:1]=[C:4](C)F.F[CH:3]=[CH2:2] (retro-[2+2] cycloaddition): broken C1-C2, C3-C4; Ea = 65.8 ± 2.1 kcal/mol

C=C=C1[C@@](C)(F)[C@@H:2]([F:3])[CH2:1]1 → C=C=C1C(C)(F)[CH:2]=[CH:1]1.[FH:3] (loss of hydrogen fluoride): broken C1-H4, C2-F3; formed F3-H4; Ea = 66.9 ± 0.6 kcal/mol

C[C@@:2]1([F:3])C(=C=[CH2:1])C[C@@H]1F → C[C:2]1=C(C#[CH:1])CC1F.[FH:3] (loss of hydrogen fluoride): broken C1-H4, C2-F3; formed F3-H4; Ea = 69.3 ± 0.7 kcal/mol

C[C@]1(F)[C:2](=C=[CH2:1])[CH2:3][C@H:4]1F → CC(F)([C:2]#C[CH3:1])[C:4](F)=[CH2:3] (rearrangement): broken C2-C3, C4-H5; formed C1-H5; Ea = 84.8 ± 0.7 kcal/mol

CCC1=NC1[OH:3].CN[C:1](CF)=[O:2] → CCC1=N[C@H]1[O:3][C@@:1](CF)(NC)[OH:2] (addition): broken O3-H4; formed C1-O3, O2-H4; Ea = 36.8 ± 0.9 kcal/mol